Calculated reactions (gas phase, electronic energies; products apart; ±0.4 kcal/mol)

C/[N:1]=C/[CH2:2][O:3][CH3:4] → C[NH:1]C=[CH2:2].[O:3]=[CH2:4] (loss of formaldehyde): broken C2-O3, C4-H5; formed N1-H5; activation energy 54.0 kcal/mol, energy change +10.8 kcal/mol

CO[CH2:1]/C=[N:2]/C → CO/[CH:1]=C/[NH:2]C ([1,3] hydrogen shift): broken C1-H3; formed N2-H3; activation energy 66.8 kcal/mol, energy change +3.3 kcal/mol

CO[CH2:1]/C=N/[CH3:2] → CO/[CH:1]=C/N=[CH2:2].[H:3][H:4] (loss of hydrogen): broken C1-H3, C2-H4; formed H3-H4; activation energy 87.7 kcal/mol, energy change +31.1 kcal/mol

C[O:3][CH2:2]/C=N/[CH3:1] → C(N=[CH2:1])=[CH2:2].C[OH:3] (loss of methanol): broken C1-H4, C2-O3; formed O3-H4; activation energy 90.2 kcal/mol, energy change +15.5 kcal/mol

C/[N:2]=[CH:1]/CO[CH3:3] → C[NH:2][CH:1]1CO[CH2:3]1 (rearrangement): broken C3-H4; formed C1-C3, N2-H4; activation energy 98.2 kcal/mol, energy change +7.1 kcal/mol